Calculated reactions, lowest barriers found (electronic energies, gas phase; reactants and products apart; closed-shell steps only; machine-learned potential)

**O=C1CPC1F.S/C=C1/NP1**

| product | barrier (kJ/mol) | reaction energy (kJ/mol) |
|---|---|---|
| O[C@]1([C@H](S)C2=NP2)CP[C@@H]1F | 67 ± 3 | -94 ± 3 |
| O[C@]1([C@@]2(C=S)NP2)CP[C@H]1F | 76 ± 3 | -115 ± 3 |
| O[C@]1(N2P/C2=C\S)CP[C@@H]1F | 137 ± 3 | -63 ± 3 |
| F[C@H]1PC=C1O[C@@H](S)[C@H]1NP1 | 151 ± 3 | -53 ± 3 |
| F[C@H]1PC[C@@H]1O[C@@H](S)C1=NP1 | 170 ± 3 | -47 ± 3 |
| O=C(CPCF)S/C=C1/NP1 | 236 ± 3 | -111 ± 3 |

**C/N=C(\F)C1(C)COCCO1**

| product | barrier (kJ/mol) | reaction energy (kJ/mol) |
|---|---|---|
| CN/C(F)=C(/C)COCC=O | 259 ± 3 | 56 ± 3 |
| C=N/C(F)=C(/C)COCCO | 380 ± 3 | 72 ± 3 |
| C/N=C(\F)C(C)(C)OCC=O | 387 ± 9 | 8 ± 3 |

**CNC/C(C=S)=C/CC=N**

| product | barrier (kJ/mol) | reaction energy (kJ/mol) |
|---|---|---|
| C=[NH+]C/C(=C/[S-])CCC=N | 182 ± 3 | 87 ± 3 |
| CNCC(=C=S)[C@H]1C[C@H]1N | 185 ± 3 | 57 ± 3 |
| CNCC1=CSC(=N)CC1 | 214 ± 3 | -103 ± 3 |
| CNCC1=CSC(C=N)C1 | 217 ± 3 | -72 ± 3 |
| CN/C=C1\[C@H](S)[C@H]1CC=N | 314 ± 3 | 61 ± 3 |

**CCC(N)CC(C)C**

| product | barrier (kJ/mol) | reaction energy (kJ/mol) |
|---|---|---|
| CC/C=C/C(C)C.N | 310 ± 2 | 58 ± 2 |
| C/C=C/CC(C)C.N | 323 ± 2 | 55 ± 2 |
| CC.CC(C)CC=N | 422 ± 2 | 70 ± 2 |
| C.C=CC.CCC=N | 427 ± 2 | 161 ± 2 |
| CC(C)C.CCC=N | 427 ± 2 | 68 ± 2 |
| C=CC.CCC(C)N | 480 ± 2 | 97 ± 2 |

**C1=NOCCC1.FC1C=CC1=S**

| product | barrier (kJ/mol) | reaction energy (kJ/mol) |
|---|---|---|
| F[C@H]1C([S-])=C[C@@H]1[N+]1=CCCCO1 | 53 ± 4 | 43 ± 4 |
| F[C@H]1C=C[C@]1(S)N1C=CCCO1 | 131 ± 4 | -34 ± 4 |
| FC1=C[C@H]([C@H]2CCCON2)C1=S | 181 ± 4 | -78 ± 4 |
| FC1CC=C1SC1=NOCCC1 | 261 ± 4 | -95 ± 4 |

**CC[C@H]1C[C@@](N)(C(N)=O)CN1**

| product | barrier (kJ/mol) | reaction energy (kJ/mol) |
|---|---|---|
| CC[C@H]1C[C@@]2(CN1)N[C@@]2(N)O | 269 ± 3 | 151 ± 3 |
| CCC1CC(=N)CN1.N[C]O | 277 ± 3 | 258 ± 3 |
| CCC1C=C(C(N)=O)CN1.N | 339 ± 3 | 77 ± 3 |
| CC[C@H]1C[C@H](N)CN1.N=C=O | 428 ± 3 | 88 ± 3 |

**O=C(Br)CCN=C=S**

| product | barrier (kJ/mol) | reaction energy (kJ/mol) |
|---|---|---|
| Br.O=C=CCN=C=S | 192 ± 2 | 125 ± 2 |
| C=CC(=O)Br.N=C=S | 279 ± 2 | 81 ± 2 |
| C=CN=C=S.O=CBr | 334 ± 2 | 118 ± 2 |
| O=C(CBr)CN=C=S | 338 ± 3 | 37 ± 2 |
| O/C(Br)=C\CN=C=S | 338 ± 2 | 81 ± 2 |
| S=C=NCCBr.[C-]#[O+] | 350 ± 3 | 42 ± 2 |

**C=C(C)SN(C)CC**

| product | barrier (kJ/mol) | reaction energy (kJ/mol) |
|---|---|---|
| C/C=N/C.CC(C)=S | 174 ± 2 | 11 ± 2 |
| C/C=N\C.CC(C)=S | 174 ± 2 | 26 ± 2 |
| C=NCC.CC(C)=S | 183 ± 2 | 27 ± 2 |
| CCN1CC(C)(C)S1 | 421 ± 2 | -9 ± 2 |

**OC1N=C(CF)NS1**

| product | barrier (kJ/mol) | reaction energy (kJ/mol) |
|---|---|---|
| O/C=N\C(CF)=[NH+]/[S-] | 77 ± 2 | 25 ± 2 |
| O=CN/C(CF)=[NH+]\[S-] | 177 ± 2 | 25 ± 2 |
| N=C(CF)/N=C\SO | 197 ± 2 | 32 ± 2 |
| FCc1ncsn1.O | 233 ± 2 | -43 ± 2 |
| OC1N/C(=C/F)NS1 | 301 ± 2 | 76 ± 2 |

**NC1CN=C1F**

| product | barrier (kJ/mol) | reaction energy (kJ/mol) |
|---|---|---|
| C=N/C(F)=C/N | 123 ± 2 | -25 ± 2 |
| C=N/C(F)=C\N | 185 ± 2 | -20 ± 2 |
| N=CCN[C]F | 238 ± 2 | 78 ± 2 |
| C=CN.N#CF | 268 ± 2 | 84 ± 2 |
| NC1=C(F)NC1 | 346 ± 2 | 50 ± 2 |
| F[C@]12NC[C@H]1N2 | 358 ± 2 | 99 ± 2 |

**C/N=C(\F)OC.COC#CO**

| product | barrier (kJ/mol) | reaction energy (kJ/mol) |
|---|---|---|
| C/N=C(/OC)C(=C=O)OC.F | 136 ± 3 | -164 ± 3 |
| C=NC(F)(OC)/C(O)=C/OC | 138 ± 3 | -205 ± 3 |

**C/C=C\SSC.CC1=NC1C=N**

| product | barrier (kJ/mol) | reaction energy (kJ/mol) |
|---|---|---|
| CC[C@H](SSC)[C@@]1(C)N=C1C=N | 162 ± 9 | -89 ± 4 |